Computed reactions, easiest found (gas phase, no zero-point energy; reactants and products apart; closed-shell steps only)

From O=S(=O)(Cl)CCCO.Oc1ccccc1
1. O=S(O)(Cl)(CCCO)Oc1ccccc1; ΔE +182 ± 4 kJ/mol; Ea = 216 ± 4 kJ/mol  (addition)
2. O=S(Cl)(=CCCO)OC1CC=CC=C1O; ΔE +257 ± 4 kJ/mol; Ea = 332 ± 4 kJ/mol  (addition)
3. O=S(=O)(Cl)C[C@H](CO)[C@@H]1C=CCC=C1O; ΔE +38 ± 4 kJ/mol; Ea = 341 ± 9 kJ/mol  (addition)

---

From C[C@H](F)[C@@]1([SiH3])C[C@@]1(C)N=N
1. C/C(C/C([SiH3])=C(/C)F)=N/N; ΔE -67 ± 3 kJ/mol; Ea = 130 ± 3 kJ/mol
2. C/C(CC(=[SiH2])C(C)F)=N\N; ΔE +16 ± 3 kJ/mol; Ea = 221 ± 3 kJ/mol

---

From CC(C)C1=CCCS1(=O)=O
1. CC(C)C1=S(=O)(O)CC=C1; ΔE +195 ± 3 kJ/mol; Ea = 269 ± 3 kJ/mol  ([1,5] hydrogen shift)
2. C[C@H]1C[C@@]12CCCS2(=O)=O; ΔE +35 ± 3 kJ/mol; Ea = 361 ± 9 kJ/mol

---

From C=CC(Br)C(S)=C=O
1. O=C1C[C@H]2[C@H](Br)[C@@]12S; ΔE +33 ± 2 kJ/mol; Ea = 123 ± 2 kJ/mol
2. C[C@H]1[C@H](Br)[C@@]12SC2=O; ΔE +42 ± 2 kJ/mol; Ea = 127 ± 2 kJ/mol
3. O=C1[C@H]2C[C@]1(S)[C@H]2Br; ΔE +65 ± 2 kJ/mol; Ea = 173 ± 3 kJ/mol
4. C=C[C@H](Br)[C@H]1SC1=O; ΔE -7 ± 2 kJ/mol; Ea = 192 ± 2 kJ/mol
5. SC#COC/C=C\Br; ΔE +180 ± 2 kJ/mol; Ea = 250 ± 2 kJ/mol  ([3,3] sigmatropic shift)

---

From C=CCS(=O)(=O)Cl.c1cc[nH]c1
1. O=S(=O)(Cl)C[C@H]1C[C@H]2C=C[C@@H]1N2; ΔE -18 ± 4 kJ/mol; Ea = 110 ± 4 kJ/mol  ([4+2] cycloaddition)
2. C=C(CS(=O)(=O)Cl)C1C=CCN1; ΔE +7 ± 4 kJ/mol; Ea = 254 ± 4 kJ/mol  (addition)
3. C=CCS(=O)(O)(Cl)C1C=CN=C1; ΔE +241 ± 4 kJ/mol; Ea = 286 ± 5 kJ/mol  (addition)

---

From CC(S)C=C=O.ClC1C=NO1
1. CC(S)CC(=O)N1C=C(Cl)O1; ΔE -99 ± 3 kJ/mol; Ea = 155 ± 3 kJ/mol  (addition)
2. CC(S)/C=C(/O)N1C=C(Cl)O1; ΔE -24 ± 3 kJ/mol; Ea = 157 ± 3 kJ/mol  (addition)

---

From C=CO/N=C/C.CC1CP1CCl
1. C/C=N/O[C@H](C)[C@@H](Cl)P1C[C@H]1C; ΔE -116 ± 4 kJ/mol; Ea = 335 ± 4 kJ/mol  (addition)

---

From C=CCN(C)C(=O)CC#CC
1. C=CC.C=NC(=O)CC#CC; ΔE +100 ± 3 kJ/mol; Ea = 239 ± 3 kJ/mol  (loss of propene)
2. C=CCO/C(CC#CC)=N\C; ΔE +91 ± 3 kJ/mol; Ea = 248 ± 3 kJ/mol  ([3,3] sigmatropic shift)
3. C=C=C1CC1(O)N(C)CC=C; ΔE +196 ± 3 kJ/mol; Ea = 290 ± 3 kJ/mol
4. C=CCN(C)C1C=C=C(C)O1; ΔE +238 ± 3 kJ/mol; Ea = 332 ± 3 kJ/mol

---

From O=C(O)CS(=O)(=O)Cl.[N-]=[N+]=N
1. N#N.O=S(=O)(Cl)CC1(O)NO1; ΔE -35 ± 3 kJ/mol; Ea = 169 ± 3 kJ/mol
2. [N-]=[N+]=NC(O)(O)CS(=O)(=O)Cl; ΔE -9 ± 3 kJ/mol; Ea = 172 ± 3 kJ/mol  (addition)
3. [N-]=[N+]=NS(=O)(O)(Cl)CC(=O)O; ΔE +169 ± 3 kJ/mol; Ea = 234 ± 3 kJ/mol  (addition)
4. [N-]=[N+]=NOC(O)CS(=O)(=O)Cl; ΔE +199 ± 3 kJ/mol; Ea = 316 ± 3 kJ/mol  (addition)
5. N#N.N=O.O=C(O)CS(=O)Cl; ΔE +13 ± 3 kJ/mol; Ea = 333 ± 3 kJ/mol  (loss of nitrogen)

---

From C=CCC(=O)N(C)CN
1. C=CC/C(O)=N\C.C=N; ΔE +136 ± 3 kJ/mol; Ea = 174 ± 3 kJ/mol
2. C=C/C=C(/O)N(C)CN; ΔE +87 ± 3 kJ/mol; Ea = 245 ± 3 kJ/mol  ([1,3] hydrogen shift)
3. CN1CNCCCC1=O; ΔE -56 ± 3 kJ/mol; Ea = 273 ± 3 kJ/mol
4. C=CCC1(O)NCN1C; ΔE +118 ± 3 kJ/mol; Ea = 300 ± 3 kJ/mol
5. C=CCC(=O)NC.C=N; ΔE +76 ± 3 kJ/mol; Ea = 304 ± 3 kJ/mol
6. CN(CN)C1C=CCO1; ΔE +89 ± 3 kJ/mol; Ea = 354 ± 3 kJ/mol
7. C=C=C.CN([C]O)CN; ΔE +337 ± 3 kJ/mol; Ea = 386 ± 3 kJ/mol
8. CN(CN)C1=CCCO1; ΔE +58 ± 3 kJ/mol; Ea = 413 ± 3 kJ/mol

---

From C=CC(OC(=C)C)C(C)C
1. CC(=O)CC/C=C\C(C)C; ΔE -74 ± 2 kJ/mol; Ea = 138 ± 2 kJ/mol  ([3,3] sigmatropic shift)
2. C=C(C)O/C=C\C.C=CC; ΔE +98 ± 2 kJ/mol; Ea = 269 ± 2 kJ/mol  (loss of propene)
3. C=C=C.C=CC(O)C(C)C; ΔE +143 ± 2 kJ/mol; Ea = 349 ± 2 kJ/mol
4. C=CC.C=CC(=O)C(C)C; ΔE +28 ± 2 kJ/mol; Ea = 413 ± 2 kJ/mol  (loss of propene)

---

From C#CNC1=CN1.CN1C2=C(S)C21
1. C#CNC1=NC1.CN1C2=C(S)C21; ΔE -156 ± 4 kJ/mol; Ea = -28 ± 4 kJ/mol